Calculated relative energies of isomers, kcal/mol (electronic energies, gas phase; best shapes found; machine-learned potential, ±0.6 kcal/mol)

CCC1(F)CCC=C1C < CCC1=C(C)C(F)CC1 < CC[C@H]1C(C)=CC[C@H]1F
0.0, 1.5, 3.7

NC1=C(O[SiH3])SCC1 < NC1([SiH3])CCSC1=O < N=C1CCSC(O)[SiH2]1 < NC([SiH3])(C=O)CC=S
0.0, 5.3, 18.8, 36.7

O=C[C@@](S)(Cl)[C@@H](O)CO < OC[C@]1(Cl)SOC[C@@H]1O < O[C@H]1COOC[C@@]1(S)Cl
0.0, 7.2, 51.6

C/N=C/CCCC=O < CCC(C=O)/C=N/C < C/N=C/CC/C=C/O < CN[C@H]1CC[C@H]1C=O < CN/C=C/C/C=C\O < CNC1CC/C1=C/O
0.0, 0.2, 8.7, 9.6, 10.6, 15.9